Calculated reactions, lowest barriers found (electronic energies, gas phase; products apart; closed-shell steps only)

From CC(=O)Nc1cnn[nH]1

| product | barrier (kcal/mol) | reaction energy (kcal/mol) |
|---|---|---|
| C/C(O)=N\c1cnn[nH]1 | 46 ± 1 | +11 ± 1 |
| CC(=O)Nc1cn[nH]n1 | 49 ± 1 | -4 ± 1 |
| CC(=O)NC1C=NN=N1 | 60 ± 1 | +28 ± 1 |
| CC1(O)NC2=CN=NN21 | 63 ± 1 | +51 ± 1 |
| C[C@@]1(O)N[C@@]12C=NN=N2 | 65 ± 1 | +56 ± 1 |
| CC(=O)/N=C(/N)C=[N+]=[N-] | 84 ± 1 | +18 ± 1 |
| C.O=C=Nc1cnn[nH]1 | 87 ± 1 | +20 ± 1 |

From O=Cn1ccnn1

| product | barrier (kcal/mol) | reaction energy (kcal/mol) |
|---|---|---|
| O=Cn1nccn1 | 44 ± 1 | -2 ± 1 |
| [C-]#[O+].c1cn[nH]n1 | 46 ± 1 | 0 ± 1 |
| O=CC1C=NN=N1 | 49 ± 1 | +32 ± 1 |

From NC(=O)n1ccnn1

| product | barrier (kcal/mol) | reaction energy (kcal/mol) |
|---|---|---|
| [N-]=[N+]=C/C=N/C(N)=O | 28 ± 1 | +20 ± 1 |
| NC(=O)n1nccn1 | 48 ± 1 | 0 ± 1 |
| N=C(O)n1ccnn1 | 53 ± 1 | +18 ± 1 |

From Nn1ccnn1

| product | barrier (kcal/mol) | reaction energy (kcal/mol) |
|---|---|---|
| [N-]=[N+]=C/C=N\N | 57 ± 2 | +20 ± 1 |
| NC1C=NN=N1 | 66 ± 1 | +5 ± 1 |
| Nn1nccn1 | 68 ± 1 | -3 ± 1 |
| C=C=NN.N#N | 71 ± 1 | -11 ± 1 |
| C=CN=N.N#N | 103 ± 1 | -19 ± 1 |

From ClCn1ccnn1

| product | barrier (kcal/mol) | reaction energy (kcal/mol) |
|---|---|---|
| ClCn1nccn1 | 63 ± 1 | -5 ± 1 |
| ClCC1C=NN=N1 | 71 ± 1 | +20 ± 1 |
| C#CNCCl.N#N | 94 ± 1 | 0 ± 1 |

From Clc1ccc(-c2cnn[nH]2)cc1

| product | barrier (kcal/mol) | reaction energy (kcal/mol) |
|---|---|---|
| Clc1ccc(-c2cn[nH]n2)cc1 | 49 ± 1 | -5 ± 1 |
| ClC1=CC/C(=C2/C=NN=N2)C=C1 | 69 ± 1 | +46 ± 1 |
| ClC1=C[C@@H]2[C@H](C=C1)[C@]21C=NN=N1 | 88 ± 1 | +57 ± 1 |

From Nc1ccc(-c2cnn[nH]2)cc1

| product | barrier (kcal/mol) | reaction energy (kcal/mol) |
|---|---|---|
| Nc1ccc(-c2cn[nH]n2)cc1 | 49 ± 1 | -4 ± 1 |
| N=C1C=CC(c2cnn[nH]2)=CC1 | 82 ± 1 | +29 ± 1 |

From COc1cnn[nH]1

| product | barrier (kcal/mol) | reaction energy (kcal/mol) |
|---|---|---|
| COc1cn[nH]n1 | 47 ± 1 | -7 ± 1 |
| COC1C=NN=N1 | 60 ± 1 | +27 ± 1 |
| C1=NNNC12CO2 | 102 ± 1 | +36 ± 1 |